Lowest calculated barriers found (gas phase, no zero-point energy; reactants and products apart)

# C=C/N=C/SC.FC1CN=NS1

| product | reaction energy (kJ/mol) | barrier (kJ/mol) | kind |
|---|---|---|---|
| CS/C=N/[C@H](C)N1N=C[C@@H](F)S1 | -76 ± 4 | 154 ± 4 | addition |
| CS/C=N/CCN1N=CC(F)S1 | -49 ± 4 | 187 ± 4 | addition |
| CS[C@H]1/N=C/C[C@H](F)C/N=N\S1 | +14 ± 4 | 368 ± 9 |  |

# C/C=C/C(N)=O

| product | reaction energy (kJ/mol) | barrier (kJ/mol) | kind |
|---|---|---|---|
| C/C=C/C(=N)O | +44 ± 2 | 187 ± 2 | [1,3] hydrogen shift |
| CC1C=C(N)O1 | +156 ± 2 | 240 ± 2 | ring closure (ring of 4) |
| CC(N)C=C=O | +101 ± 2 | 265 ± 2 | [1,3] shift of a group |
| CC=C=C(N)O | +174 ± 2 | 288 ± 2 | [1,3] hydrogen shift |
| NC(=O)C1CC1 | +27 ± 2 | 300 ± 9 |  |
| C=C/C=C(/N)O | +92 ± 2 | 310 ± 2 | [1,5] hydrogen shift |
| C=CC.N=C=O | +79 ± 2 | 327 ± 2 | loss of isocyanic acid |
| CC=C=C=O.N | +219 ± 2 | 347 ± 2 | loss of ammonia |
| C=CC=C=O.N | +159 ± 2 | 379 ± 2 | loss of ammonia |